Easiest reactions found, calculated (electronic energies, gas phase; reactants and products apart; closed-shell steps only)

{"reactant": "COC1(Cl)BC1", "reactions_kj_mol": [{"product": "C=C(BCl)OC", "reaction_energy": -235, "barrier": 2, "error": 2}, {"product": "C=C(Cl)BOC", "reaction_energy": -279, "barrier": 34, "error": 2}, {"product": "ClC1=[O+]C[BH2-]C1", "reaction_energy": -65, "barrier": 109, "error": 2}]}

{"reactant": "ClC#CC1=CS1.O=CC(=O)CO", "reactions_kj_mol": [{"product": "O=C(CO)[C@H]1O[C@H]1C(=S)C#CCl", "reaction_energy": -157, "barrier": 73, "error": 4}, {"product": "O=C(CO)[C@H]1O[C@@H]2SC2=C=C1Cl", "reaction_energy": -110, "barrier": 93, "error": 4, "type": "[4+2] cycloaddition"}, {"product": "O=C(CO)C1OC(Cl)=C=C=CS1", "reaction_energy": -143, "barrier": 101, "error": 4}, {"product": "O=C[C@]1(CO)O[C@@H]2SC2=C=C1Cl", "reaction_energy": -104, "barrier": 104, "error": 4, "type": "[4+2] cycloaddition"}]}

{"reactant": "NC1=COCCCC1(O)Cl", "reactions_kj_mol": [{"product": "Cl.NC1=COCCCC1=O", "reaction_energy": 29, "barrier": 89, "error": 3, "type": "loss of hydrogen chloride"}, {"product": "Cl.N=C1COCCCC1=O", "reaction_energy": 36, "barrier": 196, "error": 3, "type": "loss of hydrogen chloride"}, {"product": "C=CC[C@](O)(Cl)[C@@H](N)C=O", "reaction_energy": 11, "barrier": 233, "error": 3}, {"product": "N[C@]1(C=O)CCC[C@]1(O)Cl", "reaction_energy": -62, "barrier": 292, "error": 9, "type": "[1,3] shift of a group"}, {"product": "C=CCC(O)(Cl)/C(N)=C\\O", "reaction_energy": 53, "barrier": 306, "error": 3}]}

{"reactant": "CC(=N)C=C=CCF", "reactions_kj_mol": [{"product": "C/C(N)=C/C1=CC1F", "reaction_energy": 32, "barrier": 246, "error": 3}, {"product": "C=C=C=CC(C)=N.F", "reaction_energy": 78, "barrier": 313, "error": 2, "type": "loss of hydrogen fluoride"}, {"product": "C#CCCF.C=C=N", "reaction_energy": 154, "barrier": 320, "error": 2}, {"product": "C=C=CCF.CC#N", "reaction_energy": 39, "barrier": 397, "error": 3}, {"product": "C.N#CC=C=CCF", "reaction_energy": 39, "barrier": 432, "error": 3, "type": "loss of methane"}]}

{"reactant": "C[C@]1(O)CC(O)=N[C@H](F)O1", "reactions_kj_mol": [{"product": "C[C@]1(O)CC(=O)N[C@H](F)O1", "reaction_energy": -37, "barrier": 153, "error": 3, "type": "[1,3] hydrogen shift"}, {"product": "CC1(O)C=C(O)N=CO1.F", "reaction_energy": 72, "barrier": 190, "error": 3, "type": "loss of hydrogen fluoride"}, {"product": "CC(=O)C/C(O)=N\\C(O)F", "reaction_energy": 20, "barrier": 192, "error": 3}, {"product": "CC1(O)CC(=O)N=CO1.F", "reaction_energy": 38, "barrier": 227, "error": 3, "type": "loss of hydrogen fluoride"}, {"product": "C=C(O)NC(F)OC(C)=O", "reaction_energy": 42, "barrier": 235, "error": 3}]}

{"reactant": "N#CN[C@]1(O)C[C@@H](ON)S1", "reactions_kj_mol": [{"product": "N#CNC(=O)CC(S)ON", "reaction_energy": -47, "barrier": 132, "error": 3}, {"product": "C=C(O)NC#N.NOC=S", "reaction_energy": 87, "barrier": 161, "error": 3, "type": "retro-[2+2] cycloaddition"}, {"product": "N=C=N.NOC1CC(=O)S1", "reaction_energy": 31, "barrier": 167, "error": 3}, {"product": "N#CN.NOC1CC(=O)S1", "reaction_energy": 16, "barrier": 200, "error": 3}, {"product": "N=C=N.NOC1C=C(O)S1", "reaction_energy": 135, "barrier": 254, "error": 3}, {"product": "CC(ON)S/C(O)=N/C#N", "reaction_energy": -23, "barrier": 381, "error": 3}]}

{"reactant": "N#CC1CCNC1", "reactions_kj_mol": [{"product": "N#C[C-]1CC[NH2+]C1", "reaction_energy": 220, "barrier": 267, "error": 2, "type": "hydrogen shift"}, {"product": "C=NCCC=C=N", "reaction_energy": 161, "barrier": 288, "error": 2}, {"product": "N#CC1[CH-]C[NH2+]C1", "reaction_energy": 279, "barrier": 315, "error": 2, "type": "hydrogen shift"}, {"product": "C=CNCC=C=N", "reaction_energy": 160, "barrier": 350, "error": 2}, {"product": "[C]1N[C@H]2C[C@@H]1CN2", "reaction_energy": 180, "barrier": 380, "error": 2}, {"product": "N=C1[C@H]2CN[C@@H]1C2", "reaction_energy": 140, "barrier": 470, "error": 2}, {"product": "N=C1[C@@H]2CNC[C@H]12", "reaction_energy": 151, "barrier": 477, "error": 2}]}

{"reactant": "CB([SiH3])[C@H](C)[C@@](C)(N)CF", "reactions_kj_mol": [{"product": "CC(=[NH2+])CC(C)[B-](C)(F)[SiH3]", "reaction_energy": -96, "barrier": 163, "error": 3}, {"product": "CB1[SiH2]N[C@@](C)(CF)[C@H]1C.[H][H]", "reaction_energy": -6, "barrier": 225, "error": 3, "type": "loss of hydrogen"}, {"product": "CC(=N)CF.CCB(C)[SiH3]", "reaction_energy": 75, "barrier": 256, "error": 3}, {"product": "CB([SiH3])C(C)C(C)=N.CF", "reaction_energy": 75, "barrier": 350, "error": 9, "type": "loss of fluoromethane"}, {"product": "C.CC1C(CF)=[NH+][B-]1(C)[SiH3]", "reaction_energy": 26, "barrier": 366, "error": 9, "type": "loss of methane"}, {"product": "C.CB([SiH3])/C(C)=C(\\N)CF", "reaction_energy": 54, "barrier": 369, "error": 3, "type": "loss of methane"}]}